Addition, calculated barrier and reaction energy (electronic energies, gas phase; relative to separate molecules; closed-shell steps only)

(barrier, reaction energy; kcal/mol)
C#CCC(C)Cl.CC(=O)O | C=C(CC(C)Cl)OC(C)=O | 30.2 ± 0.7 | -26.5 ± 0.7
C=CC(C)Cl.CCO | CCOCCC(C)Cl | 52.0 ± 0.6 | -17.1 ± 0.6
CC(Cl)B(O)O.c1cc[nH]c1 | C[C@@H](Cl)B(O)O[C@@H]1CC=CN1 | 44.9 ± 0.8 | 8.9 ± 0.8
NOC(O)(O)F.O=C=C=C=O | NOC(O)(F)OC(=O)C=C=O | 42.3 ± 0.8 | -19.1 ± 0.8
C=CC=C.COC(=O)C(C)Cl | C=C[C@@H](C)COC(=O)[C@@H](C)Cl | 59.2 ± 2.1 | -23.5 ± 0.8
CC(=O)CCCCl.F | CC(O)(F)CCCCl | 32.7 ± 0.6 | -8.4 ± 0.6
C=P(C)(C)C.CC(Cl)Cl | CC(Cl)(Cl)P(C)(C)(C)C | 17.9 ± 0.6 | -3.2 ± 0.7
Cc1ccc(C(C)Cl)cc1.Cl | C[C@@H](Cl)[C@H]1C=C[C@](C)(Cl)C=C1 | 44.0 ± 0.8 | 15.1 ± 0.8
C=COC.OB(O)CCCl | CO[C@@H](C)[C@H](Cl)CB(O)O | 89.0 ± 0.7 | -24.1 ± 0.7
C=[N+](C)[O-].C[Si](C)(C)CCCl | CN(O)CC(Cl)C[Si](C)(C)C | 44.8 ± 0.8 | -21.9 ± 0.8